Easiest reactions found, calculated (gas phase, no zero-point energy; reactants and products apart; closed-shell steps only; from a machine-learned potential)

Reactions of CC(=O)OP.CNC(C)CS

| product | barrier (kJ/mol) | reaction energy (kJ/mol) | kind |
|---|---|---|---|
| CC=O.CNC(C)C[SH+]P[O-] | 229 ± 3 | 83 ± 3 |  |
| C.CC(=O)OPNC(C)CS | 372 ± 9 | -107 ± 3 |  |

Reactions of COC(=C=NC=C=N)C=O

| product | barrier (kJ/mol) | reaction energy (kJ/mol) | kind |
|---|---|---|---|
| CO/C(C=O)=C1/N=CC1=N | 112 ± 3 | -57 ± 3 | ring closure (ring of 4) |
| C=O.N=C=CNC#CC=O | 247 ± 3 | 103 ± 3 | loss of formaldehyde |
| COC#C/N=C\C=N.[C-]#[O+] | 250 ± 10 | 29 ± 3 | loss of carbon monoxide |

Reactions of CCC1=CCSCN1

| product | barrier (kJ/mol) | reaction energy (kJ/mol) | kind |
|---|---|---|---|
| C=C/C(CC)=[NH+]\C[S-] | 183 ± 2 | 152 ± 2 | ring opening |
| C=CC(=N)CC.C=S | 184 ± 2 | 157 ± 2 | retro-[4+2] cycloaddition |
| C=N/C(=C\CS)CC | 241 ± 2 | 78 ± 2 |  |

Reactions of C/C=N/C1=C(CS)C1

| product | barrier (kJ/mol) | reaction energy (kJ/mol) | kind |
|---|---|---|---|
| C[C@@H]1N=C2C[C@@H]2CS1 | 204 ± 3 | -91 ± 2 |  |

Reactions of C[C@@H]1C(=O)P(F)[C@H]1O

| product | barrier (kJ/mol) | reaction energy (kJ/mol) | kind |
|---|---|---|---|
| CC(C=O)/C(O)=P/F | 110 ± 2 | -11 ± 2 |  |
| CC(C=O)/C(O)=P\F | 133 ± 2 | 1 ± 2 |  |
| C/C=C/O.O=C=PF | 136 ± 2 | 114 ± 3 | retro-[2+2] cycloaddition |
| CC=C=O.O/C=P\F | 158 ± 2 | 100 ± 2 | retro-[2+2] cycloaddition |
| C/C=C(/O)P(F)C=O | 161 ± 2 | 19 ± 2 |  |
| CC(C=O)C(=O)PF | 168 ± 2 | -15 ± 2 |  |
| CC=C=O.O/C=P/F | 191 ± 2 | 122 ± 2 | retro-[2+2] cycloaddition |

Reactions of CNN1CC1=S.NNC(N)=S

| product | barrier (kJ/mol) | reaction energy (kJ/mol) | kind |
|---|---|---|---|
| CNNCC(=S)N(N)C(N)=S | 108 ± 3 | -161 ± 3 |  |

Reactions of C[C@@H]1[Si@H](C)OCC1(C)C

| product | barrier (kJ/mol) | reaction energy (kJ/mol) | kind |
|---|---|---|---|
| C=[SiH]OCC(C)(C)CC | 380 ± 3 | 185 ± 3 |  |
| C=C(C)CO[SiH](C)CC | 417 ± 3 | 62 ± 3 |  |

Reactions of CC(=C=O)CCN=S

| product | barrier (kJ/mol) | reaction energy (kJ/mol) | kind |
|---|---|---|---|
| CC1=C([O-])[S+]=NCC1 | 33 ± 9 | -8 ± 9 | ring closure (ring of 6) |
| CC(=C=O)C/C=N/S | 217 ± 9 | -75 ± 9 | [1,3] hydrogen shift |